Isomers, calculated energies in kJ/mol (gas phase, no zero-point energy; best shapes found; ±3 kJ/mol)

N/C=C1/CNC(=O)CN1 < N/C=C1/CN=C(O)CN1 < CN/C(=C\N)CN=C=O < C=C(O)N1CC(=N)C1N
0, 42, 48, 145

C/C=C\OC(=O)CC(=O)OC < C=CCOC(=O)CC(=O)OC < C=CCOC1(O)COC(=O)C1 < C=CCOC(=O)/C=C(\O)OC < COC(=O)C=C1OCCCO1
0, 11, 46, 48, 66

C/C(C=C=O)=C(/C)OCS < CC1=C(OCS)C/C1=C\O < CC1=C(OCS)C=C1CO
0, 52, 212

C=C1OB(C)CC1(C)C < C#CC(C)(C)CB(C)O < C[B-]1=CC(C)(C)C(C)=[O+]1 < C#COB(C)CC(C)C
0, 99, 163, 195